Easiest reactions found, calculated (electronic energies, gas phase; reactants and products apart; closed-shell steps only; machine-learned potential)

CCOC(C)C(=S)NC

| product | barrier (kcal/mol) | reaction energy (kcal/mol) |
|---|---|---|
| CCOC(C)/C(S)=N\C | 42.7 ± 0.6 | 16.3 ± 0.6 |
| C=CC(=S)NC.CCO | 69.2 ± 0.6 | 20.4 ± 0.6 |
| CCOC(C)C(=N)SC | 72.1 ± 0.6 | 6.9 ± 0.6 |
| CN[C@@]1(S)CCO[C@H]1C | 74.2 ± 0.7 | 8.7 ± 0.6 |
| CC1OCCC1=S.CN | 83.2 ± 0.6 | 23.2 ± 0.6 |
| CCO/C(C)=C(/[S-])[NH2+]C | 83.5 ± 0.6 | 32.9 ± 0.6 |
| CCOCC.CN=C=S | 92.9 ± 0.6 | 20.5 ± 0.6 |

NC1(N)O[SiH2]1.O=CC1C=N1

| product | barrier (kcal/mol) | reaction energy (kcal/mol) |
|---|---|---|
| NC(=[NH2+])O[SiH2]/N=C/C=C/[O-] | 3.3 ± 0.8 | -91.7 ± 0.7 |

C[C@@H](NC=N)[C@](C)(N)O

| product | barrier (kcal/mol) | reaction energy (kcal/mol) |
|---|---|---|
| CC(=O)C(C)NC=N.N | 41.6 ± 0.6 | 9.6 ± 0.6 |
| CC(=N)C(C)NC=N.O | 57.3 ± 0.6 | 17.3 ± 0.6 |
| C=CC(C)(N)O.N=CN | 58.3 ± 0.6 | 26.7 ± 0.6 |
| C#N.C[C@@H](N)[C@](C)(N)O | 70.4 ± 0.7 | 17.8 ± 0.6 |
| C.CC(NC=N)C(N)=O | 87.4 ± 0.6 | -1.6 ± 0.6 |
| C.CC(NC=N)C(=N)O | 99.5 ± 0.6 | 13.7 ± 0.6 |
| CC(=N)O.CCNC=N | 102.1 ± 0.7 | 14.7 ± 0.6 |

CSN1OC(=O)N(C)C1O

| product | barrier (kcal/mol) | reaction energy (kcal/mol) |
|---|---|---|
| CSC(=O)N(C)C(O)N=O | 55.7 ± 0.7 | 15.6 ± 0.7 |
| C=S.CN1C(=O)ONC1O | 58.3 ± 0.7 | 18.7 ± 0.7 |
| CN1[C@@H](O)N2O[C@]1(O)CS2 | 74.3 ± 0.7 | 17.7 ± 0.7 |

C=C(NC)C(C)F

| product | barrier (kcal/mol) | reaction energy (kcal/mol) |
|---|---|---|
| C=CC(=C)NC.F | 57.9 ± 0.5 | 14.1 ± 0.5 |
| C/N=C(/C)C(C)F | 66.0 ± 0.5 | 0.1 ± 0.5 |
| C=C/C(C)=N/C.F | 68.2 ± 0.5 | 12.1 ± 0.5 |
| C/C=C(/CF)NC | 68.9 ± 0.5 | 6.5 ± 0.5 |
| CN[C@@]1(F)C[C@H]1C | 69.9 ± 0.5 | 9.9 ± 0.5 |
| C=CC(C)F.C=N | 88.7 ± 2.1 | 25.1 ± 0.5 |

CCOSCCF

| product | barrier (kcal/mol) | reaction energy (kcal/mol) |
|---|---|---|
| CCO.FCC=S | 55.9 ± 0.5 | 10.4 ± 0.5 |
| C=CSOCC.F | 61.9 ± 0.5 | 11.1 ± 0.5 |
| C=C.OSCCF | 64.6 ± 0.5 | 18.5 ± 0.5 |

C1CNC2(C1)CON2

| product | barrier (kcal/mol) | reaction energy (kcal/mol) |
|---|---|---|
| C=O.N=C1CCCN1 | 37.4 ± 2.1 | -38.0 ± 0.6 |
| NOCC1=NCCC1 | 40.1 ± 0.6 | -12.5 ± 0.6 |
| NOCC1=CCCN1 | 49.0 ± 0.6 | -4.9 ± 0.6 |

C=C[C@@H]1[C@H]2/C(=N/C#N)P12

| product | barrier (kcal/mol) | reaction energy (kcal/mol) |
|---|---|---|
| C=C/C=C/C1=NC2=NP12 | 33.4 ± 2.1 | 6.9 ± 0.7 |